Computed reactant, transition state and product (gas phase, no zero-point energy; ±0.6 kcal/mol)

C=NC(CC)CSBC → C=C.CBSC/C=N/C (loss of ethylene)

Reactant (Å):
C 1.91 -2.34 -1.29
N 1.59 -1.75 -0.22
C 0.35 -0.98 -0.23
C -0.61 -1.59 0.79
C -1.08 -2.99 0.39
C 0.71 0.46 0.12
S -0.74 1.54 -0.09
B -0.09 3.17 0.18
C -1.05 4.40 0.09
H 2.83 -2.92 -1.32
H 1.29 -2.31 -2.20
H -0.12 -1.01 -1.22
H -0.11 -1.62 1.75
H -1.47 -0.93 0.89
H -1.78 -3.38 1.13
H -1.59 -2.96 -0.57
H -0.24 -3.68 0.32
H 1.07 0.52 1.14
H 1.50 0.81 -0.55
H 1.07 3.28 0.43
H -2.08 4.16 -0.17
H -0.67 5.11 -0.65
H -1.05 4.93 1.04

Transition state (Å), 57.1 kcal/mol above it:
C 1.32 -2.84 -1.00
N 1.55 -1.68 -0.34
C 0.60 -0.77 -0.51
C -0.91 -1.58 0.56
C -0.99 -2.95 0.31
C 0.84 0.57 0.13
S -0.64 1.63 0.03
B -0.01 3.26 0.32
C -1.00 4.47 0.34
H 2.08 -3.61 -0.89
H 0.90 -2.79 -2.02
H 0.04 -0.75 -1.45
H -0.56 -1.25 1.53
H -1.64 -0.93 0.10
H -0.74 -3.65 1.10
H -1.70 -3.32 -0.42
H 0.28 -3.23 -0.39
H 1.12 0.44 1.17
H 1.65 1.08 -0.39
H 1.16 3.39 0.51
H -2.03 4.22 0.10
H -0.66 5.25 -0.36
H -0.99 4.94 1.33

Product (Å), at 22.3 kcal/mol:
C 1.57 -2.38 -1.01
N 1.60 -1.45 0.10
C 1.47 -0.22 -0.18
C -1.67 -2.11 0.77
C -2.37 -3.21 0.50
C 1.46 0.81 0.91
S -0.15 1.66 0.95
B 0.07 3.07 -0.10
C -1.11 4.06 -0.35
H 2.49 -2.97 -1.00
H 1.48 -1.89 -1.99
H 1.35 0.14 -1.20
H -0.73 -2.15 1.30
H -2.01 -1.13 0.45
H -2.03 -4.19 0.82
H -3.30 -3.17 -0.05
H 0.74 -3.06 -0.88
H 1.61 0.33 1.87
H 2.22 1.57 0.74
H 1.15 3.23 -0.59
H -2.04 3.78 0.15
H -1.31 4.13 -1.42
H -0.83 5.06 -0.02

Bond lengths, start to saddle to product (Å; atoms in order): C3–C4 1.52, 2.02, 3.79; C5–H17 1.09, 1.48, 3.40; C1–H17 3.00, 1.26, 1.09


C[C@@]12CC[C@]1(ON)O2 → CC1(ON)CCC1=O

Reactant (Å):
C 0.20 0.65 -2.15
C -0.33 0.12 -0.87
C -1.05 -1.20 -0.58
C -0.53 -1.13 0.90
C 0.13 0.18 0.52
O 1.28 0.73 1.01
N 1.03 1.09 2.39
O -0.90 1.06 0.08
H 0.84 -0.08 -2.63
H 0.77 1.56 -1.97
H -0.63 0.89 -2.82
H -0.64 -2.05 -1.13
H -2.13 -1.15 -0.71
H -1.27 -1.07 1.68
H 0.20 -1.91 1.11
H 0.92 2.10 2.35
H 1.93 0.91 2.82

Transition state (Å), 50.0 kcal/mol above it:
C -0.01 0.66 -2.19
C -0.22 0.10 -0.86
C -0.73 -1.21 -0.38
C -0.96 -0.57 1.02
C -0.30 0.75 0.47
O 1.23 0.67 0.71
N 1.59 0.09 1.97
O -0.81 1.91 0.57
H 0.45 -0.06 -2.86
H 0.57 1.59 -2.12
H -0.99 0.91 -2.60
H 0.04 -1.98 -0.42
H -1.61 -1.58 -0.92
H -2.01 -0.40 1.24
H -0.45 -1.05 1.84
H 1.43 0.84 2.64
H 2.60 0.01 1.89

Product (Å), at -25.1 kcal/mol:
C -0.30 0.74 -1.70
C 0.18 0.21 -0.37
C -0.44 -1.17 0.01
C -1.47 -0.47 0.93
C -0.62 0.79 0.82
O 1.57 0.37 -0.35
N 2.05 0.03 0.97
O -0.49 1.79 1.47
H 0.17 0.18 -2.51
H -0.04 1.79 -1.80
H -1.38 0.63 -1.79
H 0.27 -1.76 0.58
H -0.83 -1.75 -0.82
H -2.45 -0.33 0.46
H -1.60 -0.86 1.94
H 2.28 0.93 1.38
H 2.92 -0.44 0.77

Bond lengths, start to saddle to product (Å; atoms in order): C2–O8 1.46, 2.38, 2.52; C5–O6 1.36, 1.55, 2.51; C2–O6 2.54, 2.21, 1.40